Retro-[2+2] cycloaddition, calculated barrier and reaction energy (gas phase, electronic energies; products apart; closed-shell steps only)

(barrier, reaction energy; kcal/mol)
O=N/C(Cl)=C1/CC(=O)O1>>C=C=O.O=C=C(Cl)N=O  35.6 ± 0.6  28.8 ± 0.6
CO[C@@]1(C)N[C@@H](C)O1>>CC=O.COC(C)=N  39.1 ± 0.6  -0.4 ± 0.6
Cl[C@@H]1BO[C@@H]1Br>>B=O.Cl/C=C\Br  40.4 ± 0.4  -1.1 ± 0.4
NC[C@@]1(N)C(=S)O[C@H]1C(=O)Cl>>NC/C(N)=C\C(=O)Cl.O=C=S  44.3 ± 0.8  -31.6 ± 0.8
CC[C@@]1(NCS)C=N[C@@H]1Cl>>C#N.CC/C(=C/Cl)NCS  54.4 ± 2.1  -5.5 ± 0.7
CC1CC(CN)=N1>>C=CC.N#CCN  54.5 ± 2.1  1.3 ± 0.5
CC[C@@]1(C)C[C@H](C(C)=O)S1>>C=CC(C)=O.CCC(C)=S  56.5 ± 2.1  25.0 ± 0.7
N[C@@H]1CO[C@@]1(Cl)C=O>>C=CN.O=CC(=O)Cl  57.8 ± 0.6  3.9 ± 0.6
NCCCN1CC(N)C1>>C=CN.C=NCCCN  64.0 ± 2.1  10.4 ± 0.6
C=C1C[C@@H](C)[C@@H]1Br>>C=C=CBr.C=CC  67.5 ± 0.6  37.6 ± 0.5
CC(O)CC1COC1>>C=CCC(C)O.C=O  67.7 ± 0.3  7.9 ± 0.3
CCCC1=C(C)CO1>>C=O.CC#CCCC  74.6 ± 0.4  20.2 ± 0.3